Calculated barriers (gas phase, no zero-point energy; closed-shell steps only; machine-learned potential)

{"reactant": "C/C([SiH3])=N\\C(N)C(=O)CN", "reactions_kcal_mol": [{"product": "C[C@]1([SiH3])N=C(N)[C@@H](CN)O1", "barrier": 45.1, "error": 0.7}, {"product": "C[C@]1([SiH3])NCC(=O)[C@@H](N)N1", "barrier": 52.5, "error": 0.7}, {"product": "C[C@]12O[C@H](CN)[C@@H](N)N1[SiH2]2", "barrier": 57.3, "error": 0.7}, {"product": "CC(=N)[SiH3].N=CC(=O)CN", "barrier": 57.9, "error": 0.7}, {"product": "C/C([SiH3])=N\\C(N)/C(O)=C\\N", "barrier": 68.0, "error": 0.7, "type": "[1,3] hydrogen shift"}]}

{"reactant": "C[C@H]1C=C[C@H](OC(=S)Cl)C1", "reactions_kcal_mol": [{"product": "C[C@@H]1CC=C[C@H]1SC(=O)Cl", "barrier": 22.5, "error": 0.7, "type": "[3,3] sigmatropic shift"}]}

{"reactant": "CC#COC1=C(C)NO1", "reactions_kcal_mol": [{"product": "CC#COC(=O)C(C)=N", "barrier": 14.3, "error": 0.6, "type": "ring opening"}]}

{"reactant": "N=NC1(N=O)CCC1", "reactions_kcal_mol": [{"product": "N=NC1=[N+]([O-])CCC1", "barrier": 39.8, "error": 0.6, "type": "[1,2] shift of a group"}, {"product": "CC1(N=O)CC1.N#N", "barrier": 59.2, "error": 0.6, "type": "loss of nitrogen"}]}

{"reactant": "C#CC#CC=C(C)C", "reactions_kcal_mol": [{"product": "CC(C)=C1C#CC=C1", "barrier": 127.3, "error": 2.0}]}

{"reactant": "C[C@H](Br)[C@](C)(O)F", "reactions_kcal_mol": [{"product": "CC(=O)C(C)Br.F", "barrier": 43.0, "error": 0.5, "type": "loss of hydrogen fluoride"}, {"product": "C[C@@H](F)[C@@](C)(O)Br", "barrier": 51.5, "error": 0.5}, {"product": "C/C(O)=C(/C)Br.F", "barrier": 59.0, "error": 0.5, "type": "loss of hydrogen fluoride"}, {"product": "C=C(O)C(C)Br.F", "barrier": 60.6, "error": 0.5, "type": "loss of hydrogen fluoride"}, {"product": "Br.C=CC(C)(O)F", "barrier": 60.7, "error": 0.5, "type": "loss of hydrogen bromide"}, {"product": "C=C(F)C(C)Br.O", "barrier": 78.2, "error": 0.5, "type": "loss of water"}]}